Calculated reactions (electronic energies, gas phase; relative to separate molecules; closed-shell steps only; machine-learned potential)

Start: C=C=C(/C=C(\S)NO)C(N)[SiH3]
* C=C/C(=C\C(=S)NO)C(N)[SiH3], Ea = 14 ± 1 kcal/mol  ([1,5] hydrogen shift)
* CC1=C([C@@H](N)[SiH3])[C@@H]1C(=S)NO, Ea = 33 ± 1 kcal/mol
* C=C=C(/C=C(\[S-])[NH2+]O)C(N)[SiH3], Ea = 34 ± 1 kcal/mol  ([1,3] hydrogen shift)
* CC#C/C=C(\S)NO.N=C[SiH3], Ea = 46 ± 1 kcal/mol

---

Start: CC(C)(Cl)C(C)(C)Br
* Br.C=C(C)C(C)(C)Cl, Ea = 47 ± 1 kcal/mol  (loss of hydrogen bromide)
* C=C(C)C(C)(C)Br.Cl, Ea = 54 ± 1 kcal/mol  (loss of hydrogen chloride)
* CC(C)(C)C(C)(Cl)Br, Ea = 66 ± 1 kcal/mol
* CC(C)=C(C)C.ClBr, Ea = 76 ± 2 kcal/mol

---

Start: CCSCN.N[C]C1=CC1
* CCS[C@@H](N)[C@H](N)C1=CC1, Ea = 25 ± 1 kcal/mol  (addition)

---

Start: CCOC1(CBr)NCCOO1
* CCOC(O)(CBr)NCC=O, Ea = 39 ± 2 kcal/mol
* CCO/C(CBr)=N\CCOO, Ea = 47 ± 1 kcal/mol
* BrCC1=NCCOO1.CCO, Ea = 54 ± 1 kcal/mol  (loss of ethanol)

---

Start: CC(=S)/C=N/[C@@]1(Cl)N[C@H]1C
* CC(=S)/C=N/C1=NC1C.Cl, Ea = 35 ± 1 kcal/mol  (loss of hydrogen chloride)
* C=CN/C(Cl)=N\CC(C)=S, Ea = 38 ± 1 kcal/mol
* C=CN/C(Cl)=N/CC(C)=S, Ea = 59 ± 1 kcal/mol
* C=CC(N)(Cl)/N=C/C(C)=S, Ea = 70 ± 1 kcal/mol

---

Start: O=C=C1CC=C1S
* C=CC(S)=C=C=O, Ea = 35 ± 1 kcal/mol  (ring opening)
* OC#CCC=C=S, Ea = 45 ± 1 kcal/mol
* O=C=C1CCC1=S, Ea = 52 ± 1 kcal/mol
* O=C=CCC=C=S, Ea = 58 ± 1 kcal/mol
* O=CC1=C(S)C=C1, Ea = 68 ± 1 kcal/mol  ([1,5] hydrogen shift)
* O=C1[C@@H]2C=C[C@]12S, Ea = 70 ± 1 kcal/mol

---

Start: C=C(/C=C/N)N(C)C(C)C
* C=[N+]([C-](C)/C=C/N)C(C)C, Ea = 50 ± 1 kcal/mol  ([1,4] hydrogen shift)
* CC(C)=[N+](C)[C-](C)/C=C/N, Ea = 69 ± 2 kcal/mol  ([1,4] hydrogen shift)
* CC(C)N(C)[C@@]12C[C@@H]1[C@@H]2N, Ea = 70 ± 2 kcal/mol
* C/C(=C\C=N)N(C)C(C)C, Ea = 70 ± 1 kcal/mol  ([1,5] hydrogen shift)
* C.C=CN(C)C(=C)/C=C/N, Ea = 86 ± 2 kcal/mol  (loss of methane)
* C=C1CC(N)C(C)(C)N1C, Ea = 96 ± 2 kcal/mol

---

Start: CC1OCN=C1ON=C=O
* C=NC(ON=C=O)C(C)=O, Ea = 67 ± 1 kcal/mol
* C.O=C=NOc1cocn1, Ea = 77 ± 1 kcal/mol  (loss of methane)
* CC(OC=N)C(=O)N=C=O, Ea = 82 ± 1 kcal/mol
* CC1O[CH-][NH+]=C1ON=C=O, Ea = 83 ± 1 kcal/mol  ([1,2] hydrogen shift)
* O=CN1CC2OCN=C2O1, Ea = 85 ± 1 kcal/mol

---

Start: C=CC(C)(CC)OC(=O)S
* C=CC(C)(CC)OC(O)=S, Ea = 35 ± 1 kcal/mol  ([1,3] hydrogen shift)
* C=CC(C)(O)CC.O=C=S, Ea = 39 ± 1 kcal/mol
* C=CC(=C)CC.O=C(O)S, Ea = 40 ± 1 kcal/mol
* C=C/C(C)=C\C.O=C(O)S, Ea = 41 ± 1 kcal/mol
* C=C/C(C)=C/C.O=C(O)S, Ea = 41 ± 1 kcal/mol
* CC[C@@]1(C)OC(=S)O[C@H]1C, Ea = 50 ± 1 kcal/mol
* CC[C@@]1(C)OC(=S)O[C@@H]1C, Ea = 50 ± 1 kcal/mol
* CC[C@@]1(C)OC(=O)S[C@@H]1C, Ea = 57 ± 1 kcal/mol

---

Start: C[C@@H]1[C@H](O)NCC1(C)C
* CC1C=NCC1(C)C.O, Ea = 48 ± 1 kcal/mol  (loss of water)
* CC(C=O)C(C)(C)CN, Ea = 60 ± 1 kcal/mol
* CCC(C)(C)C/N=C/O, Ea = 104 ± 1 kcal/mol

---

Start: CN1C=C(C#CC=O)CC1
* C/N=C/C1(C#CC=O)CC1, Ea = 66 ± 2 kcal/mol  ([1,3] shift of a group)
* O=CC=C=C1CCN2CC12, Ea = 94 ± 1 kcal/mol

---

Start: C=C=C=C(Cl)Cl.ClCN1C=CS1
* ClCN1S[C@@H]2CC#CC(Cl)(Cl)[C@@H]21, Ea = 29 ± 2 kcal/mol  ([4+2] cycloaddition)